Calculated reactions, lowest barriers found (gas phase, no zero-point energy; reactants and products apart; from a machine-learned potential)

Start: C=C=C1C=CN1.S=C=C1NS1

| product | barrier (eV) | reaction energy (eV) | kind |
|---|---|---|---|
| C=C(C1=[NH+]C=C1)/C([S-])=C1\NS1 | 0.26 ± 0.03 | -1.08 ± 0.09 | addition |
| C=CC1=CC(S[C]C2=NS2)N1 | 0.66 ± 0.04 | -0.94 ± 0.03 | addition |
| C=C=C1N[C@@H]2[C@H]1C(=S)[C@@]21NS1 | 0.77 ± 0.09 | -2.24 ± 0.03 | [2+2] cycloaddition |


Start: CC1(O)CCOS1

| product | barrier (eV) | reaction energy (eV) | kind |
|---|---|---|---|
| CC(=O)CCOS | 1.85 ± 0.02 | +0.28 ± 0.02 |  |
| C=C.CC(O)=S=O | 2.00 ± 0.02 | +1.32 ± 0.02 | retro-[3+2] cycloaddition |
| C=C(O)CCOS | 2.58 ± 0.02 | +0.78 ± 0.02 |  |
| C=C1CCOS1.O | 2.85 ± 0.02 | +0.66 ± 0.02 | loss of water |
| CC1=CCOS1.O | 2.89 ± 0.02 | +0.65 ± 0.02 | loss of water |
| C/C(O)=C/COS | 2.96 ± 0.09 | +0.66 ± 0.02 |  |
| CCOSC(C)=O | 3.74 ± 0.02 | -0.14 ± 0.02 |  |
| C.O=C1CCOS1 | 3.79 ± 0.02 | +0.15 ± 0.02 | loss of methane |


Start: CNCNC1=CC1

| product | barrier (eV) | reaction energy (eV) | kind |
|---|---|---|---|
| C=NC.N=C1CC1 | 1.93 ± 0.02 | +0.17 ± 0.02 |  |
| C=NC1=CC1.CN | 2.16 ± 0.02 | +0.95 ± 0.02 | loss of methylamine |
| C=NC.NC1=CC1 | 2.51 ± 0.02 | +0.74 ± 0.02 |  |
| CC=C=NCNC | 3.34 ± 0.03 | -1.16 ± 0.02 |  |


Start: C=C=CC1=C(C)NC1

| product | barrier (eV) | reaction energy (eV) | kind |
|---|---|---|---|
| C=C=CC(=C)C(C)=N | 1.33 ± 0.02 | -0.65 ± 0.02 | ring opening |
| C=C/C=C1/CNC1=C | 1.47 ± 0.02 | -0.58 ± 0.02 | [1,5] hydrogen shift |
| C=C/C=C1\[CH-][NH+]=C1C | 3.12 ± 0.09 | +1.05 ± 0.03 | [1,4] hydrogen shift |
| C=C/C=C1/CN=C1C | 3.50 ± 0.02 | -0.87 ± 0.02 | [1,5] hydrogen shift |